Computed barriers and reaction energies (electronic energies, gas phase; products apart; ±0.5 kcal/mol)

CCC(=N)[CH:1]([OH:2])[SH:3] → CCC(=N)[CH:1]=[S:3].[OH2:2] (loss of water): broken C1–O2, S3–H4; formed O2–H4; Ea = 44.5 kcal/mol, reaction energy 13.1 kcal/mol

CCC(=N)[CH:1]([OH:2])[SH:3] → CCC(=N)[CH:1]=[O:2].[SH2:3] (loss of hydrogen sulfide): broken C1–S3, O2–H4; formed S3–H4; Ea = 50.0 kcal/mol, reaction energy 13.1 kcal/mol

C[CH2:1]C(C(O)S)=[NH:2] → C/[CH:1]=C(\C(O)S)[NH2:2] ([1,3] hydrogen shift): broken C1–H3; formed N2–H3; Ea = 72.1 kcal/mol, reaction energy 4.1 kcal/mol